Lowest calculated barriers found (electronic energies, gas phase; relative to separate molecules; ±0.9 kcal/mol)

# O=[O+][O-].c1cc(C2CS2)ccn1
  C1=C[C@]2([C@@H]3CS3)OOO[C@@H]2C=N1   ΔE -21.3 kcal/mol, Ea = 12.4 kcal/mol